Easiest calculated reactions found for C#CCN=C=N, by partner (electronic energies, gas phase; relative to separate molecules; closed-shell steps only; ±0.6 kcal/mol)

- acetic acid → C#CC/N=C(/N)OC(C)=O (barrier 12.5 kcal/mol, reaction energy -14.9 kcal/mol)
- hydroxyborane → C#CC/N=C/NBO (barrier 14.3 kcal/mol, reaction energy -60.2 kcal/mol)
- furan → N=C=NCC1=C[C@@H]2C=C[C@H]1O2 (barrier 27.2 kcal/mol, reaction energy -14.1 kcal/mol)
- hydrogen fluoride → C#CCNC(=N)F (barrier 31.3 kcal/mol, reaction energy -19.2 kcal/mol)
- cyclopentadiene → N=C=NC=C=CC1C=CCC1 (barrier 32.3 kcal/mol, reaction energy -23.3 kcal/mol)
- hydrogen bromide → C=C(Br)CN=C=N (barrier 34.2 kcal/mol, reaction energy -33.6 kcal/mol)
- silane → C#CCN([SiH3])C=N (barrier 34.8 kcal/mol, reaction energy -40.6 kcal/mol)
- methyl vinyl ether → COC(C)C=C=CN=C=N (barrier 35.9 kcal/mol, reaction energy -26.2 kcal/mol)
- phosphine → C=C(P)CN=C=N (barrier 48.8 kcal/mol, reaction energy -39.0 kcal/mol)
- trimethylphosphine → C=C(CN=C=N)CP(C)C (barrier 79.6 kcal/mol, reaction energy -38.8 kcal/mol)